Computed barriers for different R in [R]C=C with furan (addition) (electronic energies, gas phase; relative to separate molecules; closed-shell steps only; lowest routes found)

R = bromo: C=CBr.c1ccoc1 → C=C(Br)C1C=CCO1

| R | barrier (kJ/mol) | reaction energy (kJ/mol) |
|---|---|---|
| bromo | 221 ± 2 | -26 ± 2 |
| trimethylsilyl | 221 ± 3 | -23 ± 3 |
| methylsulfonyl | 223 ± 3 | -25 ± 3 |
| H | 229 ± 1 | -18 ± 1 |
| dimethylphosphino | 238 ± 3 | -22 ± 3 |